Computed reactions, easiest found (gas phase, electronic energies; products apart; closed-shell steps only; machine-learned potential, ±3 kJ/mol)

reaction, barrier, reaction energy (kJ/mol)
CC(C(=O)O)=C1CNC1>>CC(C1=CNC1)=C(O)O  186  104
CC(C(=O)O)=C1CNC1>>CC(=C(O)O)C12CN1C2  202  137
CC(C(=O)O)=C1CNC1>>CC=C1CNC1.O=C=O  287  -1
CC(C(=O)O)=C1CNC1>>CC(C(=O)O)C12CN1C2  316  69
N[C@@H]1[C@@H](C=O)[C@@]1(N)S>>NC(=S)C(N)CC=O  100  -119
N[C@@H]1[C@@H](C=O)[C@@]1(N)S>>N=C[C@@H](C=O)[C@@H]([NH3+])[S-]  222  25
CCOC(F)(CC)CP>>CCO/C(=C/P)CC.F  200  63
CCOC(F)(CC)CP>>C/C=C(/CP)OCC.F  215  85
CCOC(F)(CC)CP>>C=C(CC)OCC.FP  221  44
CCOC(F)(CC)CP>>CC/C(F)=C\P.CCO  298  96
CCOC(F)(CC)CP>>CC/C(F)=C/P.CCO  301  97
CCOC(F)(CC)CP>>C=C.CC.O=C(F)CP  369  91
CCOC(F)(CC)CP>>C/C=C(/F)OCC.CP  455  120
C=CC(NN)SCNC>>C/C=C\SCNC.N=N  215  56
C=CC(NN)SCNC>>C=CC(=S)NN.CNC  232  -1
C=CC(NN)SCNC>>C[C@@H]1[C@H](NN)SCN1C  238  -85
C=CC(NN)SCNC>>C=CC(=N)SCNC.N  268  -81
C=CC(NN)SCNC>>CNCS[C@@H]1NN[C@@H]1C  332  23